Calculated relative energies of isomers, kJ/mol (gas phase, no zero-point energy; best shapes found; from a machine-learned potential, ±4 kJ/mol)

isomer,energy
COC(=O)C1=CCC(CF)C=C1,0
COC(=O)[C@H]1C=C[C@@H](CF)C=C1,19
COC(=O)C1=C[C@H]2[C@@H](C1)[C@H]2CF,51
COC(=O)[C@@H]1[C@@H]2C=C(CF)C[C@@H]21,56